N#CCc1ccccn1 with 4 partners: lowest computed barriers found (gas phase, electronic energies; relative to separate molecules; ±4 kJ/mol)

| partner | products | barrier (kJ/mol) | reaction energy (kJ/mol) |
|---|---|---|---|
| hydroxyborane | N#CC[C@H]1C=C[C@H](BO)C=N1 | 161 | 3 |
| pyrrole | N#CC[C@]12N=CC=C[C@H]1[C@@H]1C=C[C@H]2N1 | 171 | 111 |
| phenol | N=C(Cc1ccccn1)C1C=CC=CC1=O | 130 | 49 |
| nitrone | CN1CN=C(Cc2ccccn2)O1 | 63 | -97 |